Calculated relative energies of isomers, kJ/mol (gas phase, no zero-point energy; best shapes found; from a machine-learned potential, ±3 kJ/mol)

| isomer | energy |
|---|---|
| C=C=C(CC)C(=N)CS | 0 |
| C#C/C(CC)=C(\N)CS | 7 |
| C=C=C(CC)C1(N)CS1 | 22 |
| C#C[C@H](CC)[C@@]1(N)CS1 | 32 |

| isomer | energy |
|---|---|
| [NH+]#CCOc1ccccc1 | 0 |
| N#CC[OH+]c1ccccc1 | 38 |
| C=C=[NH+]C1C=CC=CC1=O | 43 |

| isomer | energy |
|---|---|
| COC1=C(O)C(Br)CC1=O | 0 |
| COC1=C(O)CC(Br)C1=O | 5 |
| COC1=C(O)C(Br)C=C1O | 69 |
| COC1=C(O)CC(Br)=C1O | 75 |
| COC(=C=O)C(=O)CCBr | 107 |
| CO/C=C(\O)C(Br)C=C=O | 136 |
| CO[C@]12C(=O)C[C@@]1(Br)[C@H]2O | 172 |

| isomer | energy |
|---|---|
| CC1CC(=[NH2+])C1 | 0 |
| CCC(C)C#[NH+] | 44 |
| CC(C)CC#[NH+] | 46 |
| CC1(C)CC1=[NH2+] | 73 |
| C=C=[NH+]C(C)C | 86 |
| CC(C)C=C=[NH2+] | 89 |

| isomer | energy |
|---|---|
| CC(=O)NC/C=C/c1ccco1 | 0 |
| CC1=N[C@H](C)[C@@H](c2ccco2)O1 | 6 |
| C/C=C(/OC(C)=N)c1ccco1 | 75 |
| C=CC(OC(C)=N)c1ccco1 | 89 |
| C=C[C@H]1OC(=C)N[C@@]12CC=CO2 | 132 |
| C=C[C@H]1OC(=C)N[C@H]2C=CO[C@H]12 | 204 |

| isomer | energy |
|---|---|
| CP(C)C(C)(O)CC=O | 0 |
| CP1COCCC1(C)O | 3 |
| C=P1(C)OCCC1(C)O | 10 |
| CCOCP(C)C(C)=O | 35 |
| CPCOCCC(C)=O | 50 |
| C=CC(C)(O)P(C)CO | 54 |
| C=P(=C)C(C)(O)CCO | 205 |

| isomer | energy |
|---|---|
| C=C1CCCC1OC(C)=N | 0 |
| C=CC1OC(=C)NC1(C)C | 49 |
| C=CC(OC(C)=N)C(=C)C | 69 |

| isomer | energy |
|---|---|
| P/C=C/Oc1ccccc1 | 0 |
| c1ccc(OC2CP2)cc1 | 1 |
| P=CCOc1ccccc1 | 16 |
| PC1=COC2=CCC=CC12 | 67 |

| isomer | energy |
|---|---|
| CC(=O)NC/C=C/N(C)C | 0 |
| CC(=N)O[C@H]1[C@H](C)CN1C | 59 |
| C=CC(OC(C)=N)N(C)C | 73 |
| C=[C-]C(OC(C)=N)[NH+](C)C | 356 |

| isomer | energy |
|---|---|
| CC1=CCCCSC1C | 0 |
| C=CCC[C@]1(C)S[C@@H]1C | 50 |
| C=CC/C=C(/C)C(C)S | 71 |
| C/C(S)=C(/C)[C@H]1C[C@H]1C | 83 |
| C=C([C@H](C)S)[C@H]1C[C@@H]1C | 92 |